Calculated start, saddle point and product (electronic energies, gas phase; ±0.5 kcal/mol)

FC#CN=C=NN1C=C1 → FC#CN=C=NC1C=N1 ([1,3] shift of a group)

Reactant (Å):
F -4.061 -0.171 3.066
C -3.039 -0.533 2.381
C -2.072 -0.821 1.740
N -1.033 -1.310 1.035
C -0.143 -0.651 0.500
N 0.866 -0.145 0.034
N 0.804 0.288 -1.393
C 2.139 0.057 -2.002
C 1.905 1.255 -1.628
H 2.682 -0.771 -2.412
H 2.082 2.298 -1.461

Transition state (Å), 18 kcal/mol above it:
F -3.574 -0.684 3.682
C -2.734 -0.943 2.739
C -1.940 -1.154 1.867
N -1.118 -1.504 0.865
C -0.212 -0.737 0.439
N 0.660 -0.079 -0.054
N 0.725 0.800 -2.147
C 1.967 0.276 -1.928
C 1.817 1.588 -1.950
H 2.458 -0.677 -1.888
H 2.079 2.612 -1.765

Product (Å), at -53 kcal/mol:
F -2.869 0.037 3.644
C -2.191 -0.431 2.660
C -1.534 -0.836 1.748
N -0.895 -1.397 0.703
C 0.143 -1.012 0.174
N 1.215 -0.818 -0.355
N 0.360 0.541 -2.317
C 1.510 0.005 -1.481
C 1.004 1.347 -1.595
H 2.391 -0.323 -2.008
H 0.996 2.387 -1.312

Changing bonds at start, saddle and product (Å; atoms numbered as listed): N6-N7 1.49, 2.27, 2.54; N6-C8 2.41, 2.31, 1.42


C=C(N)[O-] → C=C([NH-])O ([1,3] hydrogen shift)

Reactant (Å):
C -1.179 0.153 0.060
C 0.077 -0.370 0.316
O 0.391 -1.389 0.988
H -1.292 1.087 -0.475
H -2.047 -0.303 0.512
N 1.203 0.358 -0.251
H 0.956 0.765 -1.143
H 1.947 -0.313 -0.379

Transition state (Å), 36 kcal/mol above it:
C -1.196 0.225 0.106
C 0.110 -0.163 0.148
O 0.604 -1.252 0.759
H -1.471 1.162 -0.353
H -1.960 -0.389 0.561
N 1.257 0.417 -0.390
H 1.139 0.759 -1.337
H 1.574 -0.769 0.134

Product (Å), at +13 kcal/mol:
C -1.143 0.151 -0.018
C 0.216 -0.093 -0.003
O 0.609 -1.197 0.755
H -1.535 0.986 -0.581
H -1.818 -0.482 0.536
N 1.254 0.509 -0.569
H 0.912 1.301 -1.105
H 1.563 -1.186 0.614

Bond lengths, start to saddle to product (Å; atoms in order): N6-H8 1.01, 1.33, 2.09; O3-H8 2.33, 1.25, 0.96


CSCC(C)(N)[O-] → [CH2-]SCC(C)(N)O ([1,5] hydrogen shift)

Reactant (Å):
C 0.001 -1.057 0.031
C -0.575 0.344 -0.330
O -0.122 1.321 0.456
N -0.264 0.533 -1.793
C -2.113 0.199 -0.257
S 1.804 -1.204 -0.070
C 2.273 -0.193 1.353
H -0.297 -1.300 1.053
H -0.381 -1.827 -0.643
H -0.559 1.491 -1.968
H 0.752 0.588 -1.821
H -2.500 -0.587 -0.913
H -2.553 1.154 -0.548
H -2.402 -0.004 0.775
H 3.333 0.038 1.255
H 2.107 -0.738 2.283
H 1.652 0.704 1.306

Transition state (Å), 12 kcal/mol above it:
C -0.063 -1.223 0.087
C -0.548 0.201 -0.235
O -0.125 1.089 0.749
N -0.065 0.549 -1.585
C -2.072 0.224 -0.280
S 1.746 -1.411 0.114
C 2.208 -0.023 1.166
H -0.468 -1.498 1.062
H -0.429 -1.927 -0.664
H -0.123 1.561 -1.639
H 0.930 0.332 -1.595
H -2.454 -0.456 -1.043
H -2.402 1.238 -0.510
H -2.472 -0.051 0.696
H 3.012 0.523 0.666
H 2.566 -0.396 2.129
H 0.917 0.732 1.051

Product (Å), at +12 kcal/mol:
C -0.065 -1.208 0.109
C -0.560 0.201 -0.244
O -0.175 1.113 0.754
N -0.049 0.552 -1.572
C -2.081 0.223 -0.305
S 1.744 -1.402 0.105
C 2.266 -0.068 1.184
H -0.452 -1.457 1.098
H -0.448 -1.929 -0.617
H -0.102 1.563 -1.639
H 0.941 0.320 -1.571
H -2.444 -0.458 -1.075
H -2.416 1.235 -0.540
H -2.493 -0.058 0.664
H 3.036 0.505 0.660
H 2.685 -0.487 2.102
H 0.769 0.817 1.056

Changing bonds at start, saddle and product (Å; atoms numbered as listed): C7-H17 1.09, 1.50, 1.74; O3-H17 2.06, 1.14, 1.04